Computed reactions, easiest found (electronic energies, gas phase; products apart; closed-shell steps only)

reactant: CC(C)C(N)(O)[SiH2]O
product: CC(C)C(=O)[SiH2]O.N
barrier: 40.0 ± 0.6 kcal/mol
reaction energy: 8.1 ± 0.6 kcal/mol

reactant: CC(C)C(N)(O)[SiH2]O
product: CC(C)[C@]1(N)O[Si@H]1O.[H][H]
barrier: 57.7 ± 0.6 kcal/mol
reaction energy: 15.2 ± 0.6 kcal/mol

reactant: CC(C)C(N)(O)[SiH2]O
product: CC(C)[C@]1(O)N[Si@H]1O.[H][H]
barrier: 71.5 ± 0.6 kcal/mol
reaction energy: 31.3 ± 0.6 kcal/mol

reactant: C=C[Si@H](C(=C)C)[C@H](C)OCC
product: C=C(C)/[Si](=C/C)C(C)OCC
barrier: 73.5 ± 0.8 kcal/mol
reaction energy: 17.0 ± 0.8 kcal/mol

reactant: C=C[Si@H](C(=C)C)[C@H](C)OCC
product: C=C(C)/[Si](=C\C)C(C)OCC
barrier: 75.5 ± 0.8 kcal/mol
reaction energy: 18.7 ± 0.8 kcal/mol

reactant: C=C1[BH2-][SH+]C(C)(CO)O1
product: CC1=[O+]C(C)(CO)S[BH2-]1
barrier: 25.0 ± 0.6 kcal/mol
reaction energy: -13.3 ± 0.6 kcal/mol

reactant: C=C1[BH2-][SH+]C(C)(CO)O1
product: C=C1[BH2-]SC(C)(CO)[OH+]1
barrier: 40.8 ± 0.6 kcal/mol
reaction energy: 17.9 ± 0.6 kcal/mol

reactant: C=C1[BH2-][SH+]C(C)(CO)O1
product: BSC(C)(CO)OC=C
barrier: 40.9 ± 0.6 kcal/mol
reaction energy: 0.0 ± 0.6 kcal/mol

reactant: C=C1[BH2-][SH+]C(C)(CO)O1
product: C=C(CO)[SH+][BH2-]C(C)=O
barrier: 51.5 ± 0.7 kcal/mol
reaction energy: 0.8 ± 0.6 kcal/mol

reactant: C=C1[BH2-][SH+]C(C)(CO)O1
product: C.C=C1[BH2-][S+]=C(CO)O1
barrier: 71.8 ± 0.6 kcal/mol
reaction energy: 6.8 ± 0.6 kcal/mol

reactant: C=C1[BH2-][SH+]C(C)(CO)O1
product: C=C1[BH2-][S+]=C(C)O1.CO
barrier: 80.3 ± 0.6 kcal/mol
reaction energy: 8.6 ± 0.6 kcal/mol

reactant: C=C1NSC(C)(Cl)/C1=N/C
product: C=NC1=C(C)NSC1(C)Cl
barrier: 34.3 ± 0.8 kcal/mol
reaction energy: -2.5 ± 0.7 kcal/mol

reactant: C=C1NSC(C)(Cl)/C1=N/C
product: C=N[C@]12C[C@H]1NS[C@@]2(C)Cl
barrier: 70.7 ± 0.7 kcal/mol
reaction energy: 12.5 ± 0.7 kcal/mol

reactant: C=C1NSC(C)(Cl)/C1=N/C
product: C/N=C1\[C@H]2CN2S[C@]1(C)Cl
barrier: 70.9 ± 0.7 kcal/mol
reaction energy: 14.4 ± 0.7 kcal/mol

reactant: OC1=C(Br)CN[C@H]2S[C@@]12O
product: O=C1C(O)=C(Br)CNC1S
barrier: 25.7 ± 0.7 kcal/mol
reaction energy: -10.7 ± 0.7 kcal/mol

reactant: OC1=C(Br)CN[C@H]2S[C@@]12O
product: OC1=C(Br)CNC(O)C1=S
barrier: 32.3 ± 0.7 kcal/mol
reaction energy: -6.4 ± 0.7 kcal/mol

reactant: OC1=C(Br)CN[C@H]2S[C@@]12O
product: OC1=C(O)[C@]2(Br)CN[C@H]1S2
barrier: 36.4 ± 2.1 kcal/mol
reaction energy: 6.4 ± 0.7 kcal/mol

reactant: OC1=C(Br)CN[C@H]2S[C@@]12O
product: OC1=C(Br)CN=CC1(O)S
barrier: 56.9 ± 0.7 kcal/mol
reaction energy: -1.8 ± 0.7 kcal/mol

reactant: OC1=C(Br)CN[C@H]2S[C@@]12O
product: O=C1SCNCC(Br)=C1O
barrier: 81.0 ± 0.7 kcal/mol
reaction energy: -7.0 ± 0.7 kcal/mol

reactant: OC1=C(Br)CN[C@H]2S[C@@]12O
product: C=N[C@H]1S[C@@]1(O)/C(O)=C/Br
barrier: 84.0 ± 0.7 kcal/mol
reaction energy: 18.3 ± 0.7 kcal/mol

reactant: OC1=C(Br)CN[C@H]2S[C@@]12O
product: OC1=C(O)C2(Br)CN2CS1
barrier: 95.2 ± 0.7 kcal/mol
reaction energy: 19.4 ± 0.7 kcal/mol

reactant: C=C(C)/C(C)=[O+]\C(C)(C)C
product: C=C(C)C(=C)[OH+]C(C)(C)C
barrier: 63.7 ± 0.6 kcal/mol
reaction energy: 17.1 ± 0.4 kcal/mol